Calculated relative energies of isomers, kcal/mol (gas phase, no zero-point energy; best shapes found; ±0.6 kcal/mol)

C=C(C)c1ccc(N)o1  0.0
C=C(C)C1=CCC(=N)O1  3.8
C=C(C)C1[C]OC(N)=C1  61.7

OCCC1=CC=C[SiH2]O1  0.0
OCCc1ccc([SiH3])o1  25.1
[SiH3]C1=C[C@H]2OCC[C@@H]2O1  57.9
OCCC1C=CC(=[SiH2])O1  61.0
OCC=C=C/C=C(\O)[SiH3]  64.8
[SiH3]C12CC=C(CCO1)O2  69.3

[N-]=[N+]=CCC(=O)OCc1ccccc1  0.0
N=N/C=C/C(=O)OCc1ccccc1  2.5
O=C([O-])CC=[N+]=NCc1ccccc1  35.7

C[C@]12CCC[C@H]1S2  0.0
CC1=CSCCC1  1.8
C=CSCC(=C)C  25.0
C=CCC(C)C=S  25.1